Isomers, calculated energies in kJ/mol (electronic energies, gas phase; best shapes found; ±2 kJ/mol)

CC1=CCC=C(CO)O1  0
C=CC(=O)COC(=C)C  55
CC(=O)CCC1CC1=O  66
CC12CCC=C(CO1)O2  89

O=C(CCCO)NCCl  0
OC1(NCCl)CCCO1  31
OCC/C=C(\O)NCCl  108

CCCC(C)CNC(=O)Cl  0
CCC[C@H](C)/C=N/[C@@H](O)Cl  103
CCCC(C)CN(Cl)C=O  157
CCC[C@]1(C)CN1[C@@H](O)Cl  161
CCC[C@H](C)CN1O[C@H]1Cl  304

CC1=NCC(C)(C)O1  0
C=C(C)CNC(C)=O  15
CC1=NCC(C)CO1  28
CC1=CC(C)(O)NC1  48
C=C1NCC(C)(C)O1  64
CC(=O)/C=C(/C)CN  65
C=C(C)COC(C)=N  83
C=C1CNC(C)OC1  97
C=C(C)CNC(=C)O  119